[1,3] shift of a group: 8 computed examples (electronic energies, gas phase; closed-shell steps only)

barrier, reaction energy in kcal/mol
C1=C2CON2CN1 | C1N=C2COC2N1 | 6 ± 1 | -39 ± 1
C/N=C1/CC1=S | C=C1S/C1=N\C | 14 ± 1 | -20 ± 1
C#CN(CC)OC=C(C)C | C#CN(CC)C(C)(C)C=O | 18 ± 2 | -46 ± 1
C#CO[C@@H]1N[C@@H]1N=O | C#COC1NC=NO1 | 27 ± 1 | -49 ± 1
C/C=C(/C)SC=S | CC(=S)C(C)C=S | 43 ± 1 | +1 ± 1
C[C@@H](O)N([C@@H](C)O)P(C)ON | C[CH-][N+](C(C)O)=P(C)(O)ON | 53 ± 1 | +45 ± 1
CCO/C(O)=C(/O)Cl | CCC(O)(Cl)C(=O)O | 66 ± 2 | -44 ± 1
CC(=C=C=O)CF | CC#CC(=O)CF | 76 ± 1 | -1 ± 1